Calculated reactions, lowest barriers found (gas phase, no zero-point energy; relative to separate molecules; products apart, ions in contact; closed-shell steps only)

**CP1SC=C1F.O/C=C(\F)S**

| product | barrier (kJ/mol) | reaction energy (kJ/mol) |
|---|---|---|
| CP1SC[C@]1(F)[C@H](O)C(F)=S | 61 ± 3 | -158 ± 3 |
| CP1S[C@H]([C@H](O)C(F)=S)[C@H]1F | 76 ± 3 | -162 ± 3 |
| CP1SC[C@]1(F)[C@](F)(S)C=O | 112 ± 3 | -146 ± 3 |

**C=C(CC)C12OP1(C)=C2CC**

| product | barrier (kJ/mol) | reaction energy (kJ/mol) |
|---|---|---|
| C=PC(CC)C(=O)C(=C)CC | 289 ± 3 | +31 ± 3 |
| C=C1C(=C(CC)CC)OP1C | 309 ± 3 | +9 ± 3 |

**C=C=NCC1(F)CC=NNC1**

| product | barrier (kJ/mol) | reaction energy (kJ/mol) |
|---|---|---|
| C=C=NCC(F)(C=N)CC=N | 271 ± 9 | -3 ± 3 |
| C=C=N/C=C1\CC=NNC1.F | 275 ± 3 | +59 ± 3 |
| C=C=NCC(=C)F.C=CN=N | 300 ± 3 | +204 ± 3 |
| F[C@]12CC=NN[C@@H]1[C@H]1CN1C2 | 336 ± 3 | +7 ± 3 |
| C=C=NCC1(F)C[C]NNC1 | 344 ± 3 | +165 ± 3 |

**COCC(C=[N+](C)C)CF**

| product | barrier (kJ/mol) | reaction energy (kJ/mol) |
|---|---|---|
| C[N+](C)=CCOCCCF | 390 ± 3 | +4 ± 3 |
| C=CC=[N+](C)C.C=O.CF | 409 ± 3 | +74 ± 3 |

**N[C@H]1OC[C@@H]1F.OC=C=C=S**

| product | barrier (kJ/mol) | reaction energy (kJ/mol) |
|---|---|---|
| O[C@H](C#C[S-])[NH2+][C@H]1OC[C@@H]1F | 85 ± 3 | +57 ± 3 |
| OCC(=C=S)N[C@H]1OC[C@@H]1F | 247 ± 4 | -67 ± 3 |

**COCC(S)OC(=N)N**

| product | barrier (kJ/mol) | reaction energy (kJ/mol) |
|---|---|---|
| COCC([S-])OC(N)=[NH2+] | 52 ± 3 | +38 ± 3 |
| COCC=S.N=C(N)O | 200 ± 3 | +66 ± 3 |
| COCC(O)S.N=C=N | 255 ± 3 | +97 ± 3 |
| C=C(S)OC(=N)N.CO | 303 ± 3 | +74 ± 3 |